Calculated reactions, lowest barriers found (gas phase, electronic energies; ±0.7 kcal/mol)

**O=C1O[C@@]2(F)N[C@@H]1[C@H](O)O2**
1. O=C([O-])[C@@H]1[NH+]=C(F)O[C@H]1O; barrier 23.5 kcal/mol, energy change +20.5 kcal/mol  (ring opening)
2. O=C[C@H]1N[C@](O)(F)OC1=O; barrier 46.0 kcal/mol, energy change -9.7 kcal/mol
3. O[C@@H]1O[C@@]2(F)O[C@@]3(O)[C@@H]1N23; barrier 94.5 kcal/mol, energy change +42.0 kcal/mol